Lowest calculated barriers found (gas phase, no zero-point energy; products apart; closed-shell steps only)

C=CC(N/C=C/P(C)C)C(F)F

| product | barrier (kcal/mol) | reaction energy (kcal/mol) | kind |
|---|---|---|---|
| CP(C)C(C=N)C/C=C/C(F)F | 43.5 ± 0.9 | -4.5 ± 0.8 | [3,3] sigmatropic shift |
| CP(C)C(C=N)C/C=C\C(F)F | 47.2 ± 0.9 | -3.4 ± 0.8 | [3,3] sigmatropic shift |
| C=CC(/N=C/CP(C)C)C(F)F | 64.5 ± 0.8 | -2.0 ± 0.8 | [1,3] hydrogen shift |
| CP(C)C1CC=C(C(F)F)NC1 | 72.2 ± 0.9 | -19.2 ± 0.8 |  |
| C[C@H]1[C@@H](C(F)F)N=C[C@H]1P(C)C | 72.9 ± 0.9 | -18.4 ± 0.8 |  |
| CP(C)C[C@H]1C=C[C@@H](C(F)F)N1 | 83.1 ± 0.9 | -12.9 ± 0.8 |  |


C=CC(C#N)N/C=C\SC

| product | barrier (kcal/mol) | reaction energy (kcal/mol) | kind |
|---|---|---|---|
| CSC(C=N)C/C=C/C#N | 35.7 ± 0.7 | -10.3 ± 0.7 | [3,3] sigmatropic shift |
| CSC(C=N)C/C=C\C#N | 40.6 ± 0.7 | -10.0 ± 0.7 | [3,3] sigmatropic shift |
| C.C=CC(C#N)/N=C/C=S | 63.2 ± 0.7 | 16.8 ± 0.7 | loss of methane |
| C/C=C\C#N.CSC=C=N | 64.2 ± 0.7 | 18.9 ± 0.7 |  |
| C=C=CC#N.CSCC=N | 65.2 ± 0.7 | 28.2 ± 0.7 |  |
| CS/C=C\N1[C@@H](C#N)[C@H]1C | 74.9 ± 0.7 | 8.9 ± 0.7 |  |


CCCC(=S)C(C)(C)C

| product | barrier (kcal/mol) | reaction energy (kcal/mol) | kind |
|---|---|---|---|
| C=C.C=C(S)C(C)(C)C | 50.6 ± 0.6 | 29.7 ± 0.6 | loss of ethylene |
| C=CCC(S)C(C)(C)C | 57.6 ± 0.7 | 5.9 ± 0.6 |  |
| CC/C=C(\S)C(C)(C)C | 60.5 ± 0.6 | 2.8 ± 0.6 | [1,3] hydrogen shift |
| CCCC1(S)CC1(C)C | 66.2 ± 0.7 | 10.3 ± 0.6 |  |


C=N[C@](N)(ONC)[C@H]([SiH3])CN

| product | barrier (kcal/mol) | reaction energy (kcal/mol) | kind |
|---|---|---|---|
| C=NC(=N)C([SiH3])CN.CNO | 40.2 ± 0.8 | 12.4 ± 0.8 |  |
| C/N=C(\N)C([SiH3])CN.CN=O | 41.6 ± 0.8 | 9.2 ± 0.8 |  |
| C=N.C=N[C@](N)(O)[C@H]([SiH3])CN | 63.0 ± 0.8 | -16.2 ± 0.8 |  |
| C=N.CNOC(=N)C([SiH3])CN | 70.2 ± 0.8 | 10.3 ± 0.8 |  |
| CC/N=C(\N)C([SiH3])CN.N=O | 78.5 ± 0.9 | 11.9 ± 2.1 |  |


C=CNC(C=C)C(F)(F)F

| product | barrier (kcal/mol) | reaction energy (kcal/mol) | kind |
|---|---|---|---|
| N=CCC/C=C/C(F)(F)F | 34.9 ± 0.7 | -9.2 ± 0.7 | [3,3] sigmatropic shift |
| C/C=C/C(F)(F)F.C=C=N | 63.0 ± 0.7 | 18.6 ± 0.7 |  |
| C=CC(/N=C/C)C(F)(F)F | 63.7 ± 0.7 | -5.7 ± 0.7 | [1,3] hydrogen shift |
| C=C=CC(F)(F)F.CC=N | 68.5 ± 0.7 | 26.9 ± 0.7 |  |
| C[C@H]1C=CN[C@@H]1C(F)(F)F | 96.7 ± 0.7 | -20.8 ± 0.7 |  |


C#C[C@](C)(N)[C@@H](C)N

| product | barrier (kcal/mol) | reaction energy (kcal/mol) | kind |
|---|---|---|---|
| C=C=C(C)N.CC=N | 49.8 ± 0.6 | 17.7 ± 0.6 |  |
| C#CC(C)(N)C=C.N | 78.9 ± 0.6 | 19.3 ± 0.6 | loss of ammonia |
| C[C@]12[NH2+][C-]1CC[C@H]2N | 86.5 ± 2.1 | 33.2 ± 0.6 |  |
| C=C1N[C@]1(C)[C@@H](C)N | 90.1 ± 0.6 | 4.5 ± 0.6 |  |
| C#CC(C)N.CC=N | 99.6 ± 0.6 | 21.9 ± 0.6 |  |
| C#CC(C)=N.CCN | 102.0 ± 0.6 | 20.3 ± 0.6 |  |